Calculated relative energies of isomers, kJ/mol (electronic energies, gas phase; best shapes found; machine-learned potential)

isomer,energy
CC1CCCC(=N)CC1,0
CC1CC=C(N)CCC1,11 ± 3
C=CCCCC(N)C=C,122 ± 3

isomer,energy
N[C@@H]1CO[C@H](O)C1,0
NC(CO)CC=O,33 ± 2
NC(/C=C/O)CO,58 ± 2
N[C@@H]1CO[C@H]1CO,104 ± 2
N[C@@H]1CO[C@@H]1CO,113 ± 2

isomer,energy
CCOC(=O)/C(C)=C(/C)NC,0
CCOC(=O)C(C)/C(C)=N/C,17 ± 3
CCO/C(O)=C(C)\C(C)=N\C,123 ± 3

isomer,energy
N#C[C@@]1(CCl)C[C@H]1P,0
N=C1P[C@@H]2C[C@]12CCl,48 ± 2
N=C=C(CCl)CC=P,78 ± 2
ClC[C@@]12[C]NP[C@@H]1C2,98 ± 2
PC1CN=C=C1CCl,262 ± 9